[1,5] hydrogen shift, calculated (gas phase, electronic energies; closed-shell steps only)

barrier, reaction energy in kcal/mol
C=CCc1ccc(C(N)=O)[nH]1 | C=CCC1C=CC(C(N)=O)=N1 | 51.1 ± 0.8 | +17.7 ± 0.8
C/C=C1/CCCSB1C | CCC1=[B-](C)[S+]=CCC1 | 62.8 ± 0.6 | +40.7 ± 2.1
CS(=O)(=O)c1ccc(CF)[nH]1 | CS(=O)(=O)C1=NC(CF)C=C1 | 51.8 ± 0.8 | +17.9 ± 0.8
CS(=O)(=O)c1ccc(CF)[nH]1 | CS(=O)(=O)C1C=C/C(=C\F)N1 | 90.9 ± 0.8 | +21.4 ± 0.8
COCc1ccc(Cl)[nH]1 | COCC1=NC(Cl)C=C1 | 52.7 ± 0.7 | +14.6 ± 0.6
COc1ccc(CCl)[nH]1 | COC1C=CC(CCl)=N1 | 52.7 ± 0.6 | +16.4 ± 0.6
CN(C)c1ccc(C#N)[nH]1 | CN(C)C1=NC(C#N)C=C1 | 48.8 ± 0.7 | +10.0 ± 0.7
CCc1ccc(N)[nH]1 | CCC1=NC(N)C=C1 | 49.9 ± 0.6 | +13.0 ± 0.6
CCC#C/N=C\CS | CC=C=C=NCCS | 78.8 ± 0.6 | +5.0 ± 0.6
C/N=C(\C#N)CN | C=NC(=C=N)CN | 59.0 ± 0.5 | +28.7 ± 0.5
C=CCc1ccc(O)[nH]1 | C=CCC1=NC(O)C=C1 | 53.3 ± 0.6 | +14.1 ± 0.6
N#Cc1ccc(CN)[nH]1 | N#CC1=NC(CN)C=C1 | 52.1 ± 0.6 | +20.3 ± 0.6
C=C=C1CC(O)=C([O-])C1=[SH+] | C#CC1=C(S)C(=O)C(O)C1 | 72.5 ± 0.7 | -11.1 ± 0.7
CCc1ccc[nH]1 | CCC1=NCC=C1 | 48.1 ± 0.5 | +11.8 ± 0.5
CN(C)c1ccc(CN)[nH]1 | CN(C)C1=NC(CN)C=C1 | 48.2 ± 0.7 | +5.0 ± 0.7